Easiest reactions found, calculated (gas phase, no zero-point energy; reactants and products apart)

reaction, reaction energy, barrier (eV)
C#CCCS.C=CO>>C=C(CC=O)CCS  -1.89 ± 0.02  1.22 ± 0.02
C#CCCS.C=CO>>OCCC=C=CCS  -0.93 ± 0.02  1.45 ± 0.02
C#CCCS.C=CO>>CC(O)C=C=CCS  -1.06 ± 0.02  1.48 ± 0.02
C#CCCS.C=CO>>C#CCCSC(C)O  -0.98 ± 0.02  1.59 ± 0.02
C#CCCS.C=CO>>C=CO/C=C/CCS  -1.15 ± 0.02  2.52 ± 0.02
C=CO.CC(C)CS>>CC(C)CSC(C)O  -0.97 ± 0.02  1.76 ± 0.03
C=CO.CC(C)CS>>CC(C)CSCCO  -0.87 ± 0.02  2.49 ± 0.09
C=CO.CC(C)CS>>C=COCC(C)C.S  0.18 ± 0.02  2.97 ± 0.03
C=CO.CC(C)CS>>CC(C)CCC=O.S  -0.49 ± 0.02  2.99 ± 0.03
C=CO.CC(C)CS>>CC(C)[C@@H](S)[C@@H](C)O  -1.03 ± 0.02  3.71 ± 0.02
C=CO.SCBr>>Br.C=S.CC=O  0.51 ± 0.02  1.16 ± 0.02
C=CO.SCBr>>Br.O=CCCS  -0.65 ± 0.02  1.60 ± 0.02
C=CO.SCBr>>CC(O)SCBr  -1.10 ± 0.02  1.74 ± 0.02
C=CO.SCBr>>OC(CS)CBr  -1.18 ± 0.02  2.17 ± 0.02
C=CO.SCBr>>OCCSCBr  -0.95 ± 0.02  2.25 ± 0.02
C=CO.CN(C)CS>>CC(O)SCN(C)C  -1.04 ± 0.02  2.04 ± 0.02
C=CO.CN(C)CS>>C[C@@H](O)[C@H](S)N(C)C  -1.10 ± 0.02  3.84 ± 0.03